Calculated reaction path (gas phase, electronic energies; ±3 kJ/mol)

CC#C[C@H]1CO[C@]1(C)C(N)=O → C=O.CC#C/C=C(\C)C(N)=O (retro-[2+2] cycloaddition)

22
reactant, positions in Å
C -1.452 -0.534 3.613
C -0.968 -0.665 2.242
C -0.546 -0.769 1.117
C -0.049 -0.871 -0.241
C -1.074 -0.919 -1.386
O -0.418 0.163 -2.081
C 0.449 0.427 -0.948
C 0.119 1.731 -0.270
C 1.921 0.368 -1.326
N 2.152 0.078 -2.623
O 2.788 0.547 -0.493
H -2.434 -0.989 3.722
H -0.770 -1.021 4.307
H -1.529 0.515 3.892
H 0.694 -1.664 -0.318
H -1.096 -1.829 -1.981
H -2.082 -0.639 -1.081
H 0.281 2.555 -0.964
H 0.765 1.862 0.596
H -0.920 1.733 0.053
H 3.098 0.066 -2.956
H 1.374 -0.011 -3.252

22
transition state, 246 kJ/mol above the reactant
C -1.778 -0.874 3.408
C -1.047 -0.833 2.146
C -0.421 -0.800 1.114
C 0.255 -0.750 -0.154
C -0.949 -0.657 -1.453
O -0.411 -0.047 -2.492
C 0.760 0.505 -0.624
C 0.207 1.783 -0.145
C 2.079 0.538 -1.334
N 2.142 0.123 -2.588
O 2.976 0.912 -0.590
H -2.734 -1.380 3.286
H -1.205 -1.405 4.167
H -1.969 0.133 3.772
H 0.892 -1.600 -0.378
H -1.298 -1.692 -1.592
H -1.695 -0.092 -0.877
H 0.412 2.593 -0.838
H 0.688 1.995 0.813
H -0.860 1.679 0.045
H 3.026 0.117 -3.064
H 1.232 -0.114 -3.000

22
product, 22 kJ/mol relative to the reactant
C -2.371 -1.234 2.834
C -1.327 -0.974 1.847
C -0.453 -0.748 1.042
C 0.559 -0.512 0.069
C -1.745 -0.481 -2.473
O -0.702 -0.596 -3.071
C 1.298 0.611 0.002
C 1.204 1.737 0.977
C 2.363 0.752 -1.044
N 2.154 0.089 -2.212
O 3.365 1.410 -0.826
H -3.186 -1.806 2.394
H -1.973 -1.801 3.673
H -2.777 -0.301 3.218
H 0.735 -1.306 -0.646
H -1.774 -0.298 -1.391
H -2.707 -0.559 -2.998
H 0.916 2.659 0.471
H 2.183 1.914 1.417
H 0.481 1.516 1.758
H 2.835 0.254 -2.933
H 1.226 -0.192 -2.486

Changing bonds at start, saddle and product (Å; atoms numbered as listed): C4-C5 1.54, 1.77, 3.43; O6-C7 1.45, 2.27, 3.86